[1,3] shift of a group: 10 computed examples (gas phase, electronic energies; closed-shell steps only)

barrier, reaction energy in kcal/mol
FO/N=C1\CCN1 | O=NC1(F)CCN1 | 9.1 ± 2.1 | -59.3 ± 0.5
FCC[F+][Al-]([Cl])([Cl])[Cl] | FCC[Cl+][Al-]([F])([Cl])[Cl] | 35.8 ± 0.7 | -7.0 ± 0.6
C=C1SC1C(C)C | CC(C)/C=C1\CS1 | 37.5 ± 2.1 | +2.6 ± 0.5
NCSC1=CN1 | NCC1NC1=S | 39.3 ± 0.4 | -40.9 ± 0.4
C=C(F)SC(=O)Br | O=C(Br)CC(F)=S | 46.4 ± 0.5 | -7.0 ± 0.5
C=CSN=N | C=CNN=S | 49.2 ± 0.5 | -2.0 ± 0.4
C=C(F)SC(=O)Br | C=C(F)OC(=S)Br | 59.4 ± 0.5 | +16.6 ± 0.5
CNC#CCOC(C)(C)C | C=C=C(NC)OC(C)(C)C | 60.7 ± 0.7 | -7.7 ± 0.7
CSC(=O)C(=N)Cl | COC(=S)C(=N)Cl | 66.0 ± 0.5 | +15.0 ± 0.5
C#C[C@@]12CCO[C@@H]1C2 | C1=CC2CC=1CCO2 | 77.6 ± 0.3 | +39.2 ± 0.4